[1,2] shift of a group: 5 computed examples (gas phase, no zero-point energy; closed-shell steps only; from a machine-learned potential)

(reaction energy, barrier; kJ/mol)
CC1([n+]2[c-]c(N)sn2)CO1>>CC1(N2N=C=C(N)S2)CO1  52 ± 3  260 ± 3
N/C=C\[N+](=O)[O-]>>N/C=C\ON=O  38 ± 2  291 ± 9
CC1([n+]2[c-]c(N)sn2)CO1>>CC1(c2nnsc2N)CO1  -184 ± 3  235 ± 3
CC(=O)C1(C)CCN1N=S>>CC(=O)C1(C)CC[N+]([S-])=N1  -65 ± 3  193 ± 9
COC(P)=S>>CO[PH2]=C=S  157 ± 2  258 ± 2